Computed reactions, easiest found (electronic energies, gas phase)

product, reaction energy, barrier (kcal/mol)

From CC1(N)NBS1
C/C(N)=[NH+]\B[S-]	5.2 ± 0.5	17.4 ± 0.5  (ring opening)
C/C(N)=[NH+]/B[S-]	-7.2 ± 0.4	20.3 ± 0.4  (ring opening)
CC(=N)[NH2+]B[S-]	21.1 ± 0.5	56.5 ± 0.4

* * *

From CC1=C(N2CO2)CNO1
CC1ONC/C1=N/C=O	-58.4 ± 0.6	14.5 ± 2.1
C=C1ONC/C1=N/CO	-41.4 ± 0.6	15.1 ± 2.1
C=C1ONC/C1=N\CO	-43.2 ± 0.6	29.2 ± 0.6